Loss of formic acid: 5 computed examples (electronic energies, gas phase; closed-shell steps only; from a machine-learned potential, ±0.6 kcal/mol)

barrier in kcal/mol
- C[SiH2]CC(C)C(O)O → CCC[SiH2]C.O=CO: 81.6
- CCNC(C)(C#N)OC=O → C=C(C#N)NCC.O=CO: 31.2
- C#CNOCO → C=C=N.O=CO: 23.5
- CCNC(C)(C#N)OC=O → CC/N=C(\C)C#N.O=CO: 20.2
- CCC(S)(SC)C(=O)O → CCC(=S)SC.O=CO: 89.0